Calculated reaction path (gas phase, electronic energies; from a machine-learned potential, ±0.5 kcal/mol)

C=[O+]C.NCCCl → C=O.C[NH2+]CCCl (substitution at carbon)

18
reactant, positions in Å
C 1.13 -0.50 -1.65
C 1.15 1.01 -1.63
Cl 0.99 1.66 0.05
N -0.20 -1.01 -1.27
H 1.43 -0.81 -2.65
H 1.86 -0.88 -0.95
H 0.34 1.45 -2.20
H 2.10 1.40 -1.99
H -0.14 -2.02 -1.16
H -0.84 -0.87 -2.04
C -1.31 0.87 0.99
O -1.15 0.80 2.22
C -0.53 -0.40 2.79
H -1.77 1.79 0.64
H -1.09 0.03 0.32
H 0.37 -0.06 3.29
H -1.25 -0.79 3.50
H -0.32 -1.10 1.99

18
transition state, 14 kcal/mol above the reactant
C 1.36 -1.25 -0.98
C 1.23 -0.01 -1.82
Cl 1.32 1.49 -0.85
N 0.14 -1.54 -0.20
H 1.58 -2.08 -1.66
H 2.19 -1.15 -0.29
H 0.29 0.03 -2.37
H 2.05 0.05 -2.53
H 0.31 -2.34 0.40
H -0.60 -1.84 -0.83
C -1.53 2.38 1.75
O -1.49 1.24 2.17
C -0.77 -0.01 1.12
H -1.95 3.16 2.39
H -1.16 2.63 0.76
H 0.22 0.09 1.53
H -1.41 -0.80 1.47
H -1.00 0.48 0.19

18
product, -26 kcal/mol relative to the reactant
C 0.79 -1.02 -1.22
C 0.75 -0.69 -2.69
Cl -0.15 0.84 -2.92
N -0.60 -1.02 -0.64
H 1.24 -2.00 -1.05
H 1.35 -0.26 -0.69
H 0.27 -1.45 -3.31
H 1.76 -0.52 -3.06
H -0.95 -1.97 -0.58
H -1.20 -0.51 -1.29
C 0.08 2.52 3.51
O -0.07 1.60 2.74
C -0.69 -0.34 0.70
H 0.19 2.35 4.59
H 0.13 3.56 3.15
H -0.10 -0.90 1.42
H -1.73 -0.31 0.99
H -0.30 0.66 0.58

Bond lengths, start to saddle to product (Å; atoms in order): O12–C13 1.46, 1.78, 2.89; N4–C13 4.12, 2.22, 1.50